Isomers, calculated energies in kJ/mol (gas phase, electronic energies; best shapes found; from a machine-learned potential, ±3 kJ/mol)

isomer,energy
O=NC(O)c1ccc(C(F)(F)F)cc1,0
O=NOCc1ccc(C(F)(F)F)cc1,41
C=C1C=CC(C(F)(F)F)=CC1ON=O,163

isomer,energy
CC#CC1=CO[SiH](C)C1,0
CC#C/C(C=O)=C/[SiH2]C,165
CC=C=C(C=O)C1C[SiH2]1,244
CC#CC(/C=[SiH]\C)=C/O,262